Computed reactions, easiest found (gas phase, no zero-point energy; reactants and products apart; closed-shell steps only; from a machine-learned potential)

{
 "reactant": "C=C/N=C(/CN)ON",
 "reactions_kcal_mol": [
  {
   "product": "NC/C=N\\C(=O)CN",
   "barrier": 39.6,
   "reaction_energy": -47.3,
   "error": 2.1,
   "type": "[1,5] shift of a group"
  }
 ]
}

* * *

{
 "reactant": "CO/C(O)=C(\\C)SC=O",
 "reactions_kcal_mol": [
  {
   "product": "COC(=O)[C@@]1(C)S[C@H]1O",
   "barrier": 17.1,
   "reaction_energy": -14.4,
   "error": 0.6
  },
  {
   "product": "COC(=O)C(C)SC=O",
   "barrier": 21.9,
   "reaction_energy": -21.3,
   "error": 0.6
  },
  {
   "product": "CC(=C=O)SC=O.CO",
   "barrier": 48.5,
   "reaction_energy": 19.4,
   "error": 0.6,
   "type": "loss of methanol"
  },
  {
   "product": "CC(C)(SC=O)C(=O)O",
   "barrier": 56.2,
   "reaction_energy": -31.9,
   "error": 2.1,
   "type": "[1,3] shift of a group"
  },
  {
   "product": "C=C(S)C(=O)OC.C=O",
   "barrier": 61.2,
   "reaction_energy": 13.4,
   "error": 0.6,
   "type": "loss of formaldehyde"
  }
 ]
}

* * *

{
 "reactant": "C#CP(CC)/C(C)=C\\NN",
 "reactions_kcal_mol": [
  {
   "product": "C#C.CC/P=C(C)/C=N/N",
   "barrier": 44.0,
   "reaction_energy": 20.9,
   "error": 0.7,
   "type": "loss of acetylene"
  },
  {
   "product": "C#CP(CC)C(C)/C=N/N",
   "barrier": 54.0,
   "reaction_energy": -7.1,
   "error": 0.7,
   "type": "[1,3] hydrogen shift"
  },
  {
   "product": "C#CP(CC)C(C)C1NN1",
   "barrier": 72.0,
   "reaction_energy": 8.9,
   "error": 0.7
  }
 ]
}

* * *

{
 "reactant": "CC1CC=C=C(O)C1",
 "reactions_kcal_mol": [
  {
   "product": "CC1CC=CC(=O)C1",
   "barrier": 20.8,
   "reaction_energy": -51.8,
   "error": 0.3,
   "type": "[1,3] hydrogen shift"
  },
  {
   "product": "CC(C)CC=C=C=O",
   "barrier": 81.0,
   "reaction_energy": -10.1,
   "error": 0.4
  }
 ]
}

* * *

{
 "reactant": "C1PC2CN12.NC(=O)N=O",
 "reactions_kcal_mol": [
  {
   "product": "NC1=NO[PH]2(CN3CC32)O1",
   "barrier": 7.4,
   "reaction_energy": -51.5,
   "error": 2.1,
   "type": "[4+1] cycloaddition"
  },
  {
   "product": "N/C(O)=N/O[C@@H]1P[C@@H]2CN12",
   "barrier": 51.8,
   "reaction_energy": -25.1,
   "error": 2.1,
   "type": "addition"
  },
  {
   "product": "NC(=O)N1OC2CN2CP1",
   "barrier": 57.6,
   "reaction_energy": -51.8,
   "error": 2.1
  }
 ]
}

* * *

{
 "reactant": "CNOC#CO.O=C1OC12CP2",
 "reactions_kcal_mol": [
  {
   "product": "CNOC(=C=O)O[C@@H]1O[C@]12CP2",
   "barrier": 42.8,
   "reaction_energy": -33.5,
   "error": 0.9,
   "type": "addition"
  }
 ]
}

* * *

{
 "reactant": "CO/N=C(/N)[Si](C)(C)C=O",
 "reactions_kcal_mol": [
  {
   "product": "CO/N=C(/N)[SiH](C)C.[C-]#[O+]",
   "barrier": 47.6,
   "reaction_energy": 0.2,
   "error": 0.7,
   "type": "loss of carbon monoxide"
  },
  {
   "product": "CONC(=N)[Si](C)(C)C=O",
   "barrier": 51.4,
   "reaction_energy": 8.8,
   "error": 0.7,
   "type": "[1,3] hydrogen shift"
  },
  {
   "product": "C=O.C[Si](C)(C=O)C(=N)N",
   "barrier": 53.5,
   "reaction_energy": -15.2,
   "error": 2.1,
   "type": "loss of formaldehyde"
  },
  {
   "product": "CON1C(=N)[Si](C)(C)C1O",
   "barrier": 57.3,
   "reaction_energy": 13.4,
   "error": 0.7
  }
 ]
}

* * *

{
 "reactant": "CC(=O)C(C)(C)NCS",
 "reactions_kcal_mol": [
  {
   "product": "CC(=O)C(C)(C)[NH2+]C[S-]",
   "barrier": 32.0,
   "reaction_energy": 22.6,
   "error": 0.6,
   "type": "[1,3] hydrogen shift"
  },
  {
   "product": "CC1(C)NCSC1(C)O",
   "barrier": 35.2,
   "reaction_energy": -8.0,
   "error": 0.6
  },
  {
   "product": "C=NC(C)(C)C(C)=O.S",
   "barrier": 46.2,
   "reaction_energy": 19.4,
   "error": 0.7,
   "type": "loss of hydrogen sulfide"
  },
  {
   "product": "CC(C)=[NH+]C[S-].CC=O",
   "barrier": 56.9,
   "reaction_energy": 42.8,
   "error": 0.7,
   "type": "loss of acetaldehyde"
  },
  {
   "product": "C.CC1(C)NCSC1=O",
   "barrier": 68.9,
   "reaction_energy": -6.0,
   "error": 0.6,
   "type": "loss of methane"
  },
  {
   "product": "C=C(O)C(C)(C)NCS",
   "barrier": 71.3,
   "reaction_energy": 10.8,
   "error": 0.6,
   "type": "[1,3] hydrogen shift"
  },
  {
   "product": "CSNC(C)(C)C(C)=O",
   "barrier": 98.6,
   "reaction_energy": 4.9,
   "error": 2.1
  }
 ]
}

* * *

{
 "reactant": "C=C1C=CCCC1O",
 "reactions_kcal_mol": [
  {
   "product": "CC1C=CCCC1=O",
   "barrier": 63.1,
   "reaction_energy": -10.5,
   "error": 0.3
  },
  {
   "product": "CC1=CC=CCC1O",
   "barrier": 68.2,
   "reaction_energy": -0.9,
   "error": 0.3,
   "type": "[1,5] hydrogen shift"
  },
  {
   "product": "C=C1C[C@@H]2CC[C@H]1O2",
   "barrier": 76.9,
   "reaction_energy": 2.8,
   "error": 0.3
  },
  {
   "product": "C=C/C=C\\CCC=O",
   "barrier": 89.8,
   "reaction_energy": 15.2,
   "error": 0.3
  },
  {
   "product": "C=C(C=O)/C=C\\CC",
   "barrier": 89.9,
   "reaction_energy": 12.5,
   "error": 0.3
  }
 ]
}

* * *

{
 "reactant": "C=C1CO[C@@](O)(F)[C@H]1C",
 "reactions_kcal_mol": [
  {
   "product": "C=C1COC(=O)C1C.F",
   "barrier": 32.1,
   "reaction_energy": 1.3,
   "error": 0.6,
   "type": "loss of hydrogen fluoride"
  },
  {
   "product": "C=C(CO)C(C)C(=O)F",
   "barrier": 45.6,
   "reaction_energy": 3.3,
   "error": 0.6
  },
  {
   "product": "C=C(CF)C(C)C(=O)O",
   "barrier": 63.4,
   "reaction_energy": -2.6,
   "error": 0.6
  },
  {
   "product": "C=C1COC(F)=C1C.O",
   "barrier": 74.4,
   "reaction_energy": 23.2,
   "error": 0.6,
   "type": "loss of water"
  },
  {
   "product": "C=C(CC)COC(=O)F",
   "barrier": 84.1,
   "reaction_energy": -1.5,
   "error": 0.6
  }
 ]
}

* * *

{
 "reactant": "CCC#CC/N=C\\CO",
 "reactions_kcal_mol": [
  {
   "product": "CC=C=C1CN1CCO",
   "barrier": 62.3,
   "reaction_energy": 20.2,
   "error": 0.7
  },
  {
   "product": "CCC1=CCN=CCO1",
   "barrier": 78.6,
   "reaction_energy": -25.7,
   "error": 0.6
  },
  {
   "product": "C=NCC#CCC.C=O",
   "barrier": 95.5,
   "reaction_energy": 19.9,
   "error": 0.6,
   "type": "loss of formaldehyde"
  }
 ]
}

* * *

{
 "reactant": "C#CC1(COC(C)Cl)CC1",
 "reactions_kcal_mol": [
  {
   "product": "C#CC1(COC=C)CC1.Cl",
   "barrier": 39.0,
   "reaction_energy": 22.3,
   "error": 0.7,
   "type": "loss of hydrogen chloride"
  },
  {
   "product": "C#CC1(CO)CC1.C=CCl",
   "barrier": 78.2,
   "reaction_energy": 23.9,
   "error": 0.7
  },
  {
   "product": "C=C1C2(CC2)COC1(C)Cl",
   "barrier": 78.8,
   "reaction_energy": -31.4,
   "error": 2.1
  }
 ]
}